Computed reactions, easiest found (gas phase, electronic energies; reactants and products apart; closed-shell steps only; machine-learned potential, ±0.5 kcal/mol)

{
 "reactant": "N[C@H]1C[C@H](F)O1.SC1CC=CC1",
 "reactions_kcal_mol": [
  {
   "product": "F[C@H]1C[C@H](N[C@@H]2CC[C@H](S)C2)O1",
   "reaction_energy": -16,
   "barrier": 64,
   "type": "addition"
  }
 ]
}

* * *

{
 "reactant": "CCC(O)C(=S)Cl",
 "reactions_kcal_mol": [
  {
   "product": "CC[C@H]1O[C@@]1(S)Cl",
   "reaction_energy": 18,
   "barrier": 54
  },
  {
   "product": "CCC(O)=C=S.Cl",
   "reaction_energy": 27,
   "barrier": 54,
   "type": "loss of hydrogen chloride"
  },
  {
   "product": "CC/C(O)=C(\\S)Cl",
   "reaction_energy": -1,
   "barrier": 61,
   "type": "[1,3] hydrogen shift"
  },
  {
   "product": "C/C=C/C(=S)Cl.O",
   "reaction_energy": 10,
   "barrier": 74,
   "type": "loss of water"
  },
  {
   "product": "C[C@H]1C(=S)[C@@H]1O.Cl",
   "reaction_energy": 41,
   "barrier": 79,
   "type": "loss of hydrogen chloride"
  },
  {
   "product": "CC.O=CC(=S)Cl",
   "reaction_energy": 20,
   "barrier": 95,
   "type": "loss of ethane"
  }
 ]
}